Loss of hydrogen bromide, calculated barrier (gas phase, electronic energies; closed-shell steps only; machine-learned potential, ±0.6 kcal/mol)

barrier in kcal/mol
C=C(C)SC(C)(O)Br | Br.C=C(C)SC(C)=O | 19.6
C[C@]1(Br)C(C(=O)O)=CC[C@H]1N | Br.CC1=C(C(=O)O)C=CC1N | 30.3
BrC1C=CCCC1 | Br.C1=CCCC=C1 | 40.5
C=C(C)CC(Br)C(=C)C | Br.C=C(C)/C=C/C(=C)C | 48.0
BrC1CC=CCC1 | Br.C1=CCCC=C1 | 51.4
COCC1(Br)CC1 | Br.COCC1=CC1 | 69.5